Calculated reactions, lowest barriers found (electronic energies, gas phase; reactants and products apart; closed-shell steps only; from a machine-learned potential)

C#CC(N)(S)CSCN
  C#CC([NH3+])([S-])CSCN   barrier 27 ± 1 kcal/mol, ΔE 14 ± 1 kcal/mol
  C#C/C(N)=C/SCN.S   barrier 44 ± 1 kcal/mol, ΔE 8 ± 1 kcal/mol
  C#CC(N)(S)CS.C=N   barrier 46 ± 1 kcal/mol, ΔE 22 ± 1 kcal/mol
  C=C1SC1(N)CSCN   barrier 61 ± 1 kcal/mol, ΔE -17 ± 1 kcal/mol

C#C/C=C/OC.CC1=CC1C=S
  CO[C@@H]1C=C=C[C@@H]([C@H]2C=C2C)S1   barrier 15 ± 1 kcal/mol, ΔE -12 ± 1 kcal/mol
  CO[C@@H]1C=C=C[C@@H]2[C@@H](C=S)[C@@]21C   barrier 20 ± 1 kcal/mol, ΔE -37 ± 1 kcal/mol
  CO[C@@H]1C=C=C[C@@]2(C)[C@@H]1[C@@H]2C=S   barrier 21 ± 1 kcal/mol, ΔE -35 ± 1 kcal/mol
  CO[C@@H]1C=C=C[C@]2(C)[C@H]1[C@H]2C=S   barrier 21 ± 1 kcal/mol, ΔE -36 ± 1 kcal/mol
  CO[C@@H]1C=C=C[C@H]2[C@H](C=S)[C@@]12C   barrier 24 ± 1 kcal/mol, ΔE -35 ± 1 kcal/mol
  C#CCC(OC)S/C=C1C=C\1C   barrier 37 ± 1 kcal/mol, ΔE -15 ± 1 kcal/mol

N/C(Br)=C\Cl.OC(S)NS
  N[C@@](Br)(CCl)O[C@H](S)NS   barrier 35 ± 1 kcal/mol, ΔE -17 ± 1 kcal/mol

CCC(C)(CC)C(C)C(=O)Cl
  CCC(C)(CC)C(C)=C=O.Cl   barrier 41 ± 1 kcal/mol, ΔE 27 ± 1 kcal/mol
  C/C=C(/O)Cl.C/C=C(\C)CC   barrier 63 ± 1 kcal/mol, ΔE 38 ± 1 kcal/mol
  CCC(C)(CC)C(C)Cl.[C-]#[O+]   barrier 70 ± 1 kcal/mol, ΔE 10 ± 1 kcal/mol
  CCC(C)(CC)/C(C)=C(\O)Cl   barrier 77 ± 1 kcal/mol, ΔE 20 ± 1 kcal/mol
  C.CCC(CC)=C(C)C(=O)Cl   barrier 100 ± 1 kcal/mol, ΔE 15 ± 1 kcal/mol

CC1OC(=O)SCC1=O
  C=CC(=O)CSC(=O)O   barrier 57 ± 1 kcal/mol, ΔE 4 ± 1 kcal/mol
  CC1OC(=O)[S+]2[CH-]C12O   barrier 71 ± 1 kcal/mol, ΔE 57 ± 1 kcal/mol
  CC1=C(O)CSC(=O)O1   barrier 75 ± 1 kcal/mol, ΔE 10 ± 1 kcal/mol
  CC(=O)C(=O)CSC=O   barrier 77 ± 1 kcal/mol, ΔE 10 ± 1 kcal/mol
  CC1OSCC1=O.[C-]#[O+]   barrier 78 ± 1 kcal/mol, ΔE 28 ± 1 kcal/mol
  CC(OC=O)C(=O)C=S   barrier 83 ± 1 kcal/mol, ΔE 19 ± 1 kcal/mol
  CC1OC(=S)OCC1=O   barrier 91 ± 1 kcal/mol, ΔE 19 ± 1 kcal/mol

ClCC1CC=C=NC1
  C=CC#N.C=CCCl   barrier 25 ± 1 kcal/mol, ΔE -15 ± 1 kcal/mol
  C#CN=C.C=CCCl   barrier 51 ± 1 kcal/mol, ΔE 28 ± 1 kcal/mol
  ClC[C@@H]1CN=C2C[C@H]21   barrier 66 ± 1 kcal/mol, ΔE 11 ± 1 kcal/mol

C/C(O)=C/C(=O)SC=S
  CC(=O)/C=C(\O)SC=S   barrier 7 ± 1 kcal/mol, ΔE 7 ± 1 kcal/mol
  C.O=C=CC(=O)SC=S   barrier 99 ± 1 kcal/mol, ΔE 26 ± 1 kcal/mol

C=NCCCF
  C=CF.C=NC   barrier 60 ± 1 kcal/mol, ΔE 26 ± 1 kcal/mol
  C=CCN=C.F   barrier 64 ± 1 kcal/mol, ΔE 15 ± 1 kcal/mol
  [CH]NCCCF   barrier 84 ± 1 kcal/mol, ΔE 36 ± 1 kcal/mol
  C=C.C=NCF   barrier 85 ± 1 kcal/mol, ΔE 23 ± 1 kcal/mol
  FC1CCNC1   barrier 95 ± 1 kcal/mol, ΔE -14 ± 1 kcal/mol

C[Si@@]1(C#N)O[C@H](N)C1=N
  C[Si](=C=N)OC(N)C#N   barrier 58 ± 1 kcal/mol, ΔE 44 ± 1 kcal/mol
  C[Si@@H](C#N)O[C@H](N)C#N   barrier 77 ± 1 kcal/mol, ΔE -13 ± 1 kcal/mol

C=C(CCN)NC(=O)CC
  C=C(CCN)/N=C(/O)CC   barrier 49 ± 1 kcal/mol, ΔE 12 ± 1 kcal/mol
  C=CC(=C)NC(=O)CC.N   barrier 64 ± 1 kcal/mol, ΔE 14 ± 1 kcal/mol
  CCC(=O)/N=C(/C)CCN   barrier 67 ± 1 kcal/mol, ΔE 3 ± 1 kcal/mol
  C=C(CCN)N=C=O.CC   barrier 86 ± 1 kcal/mol, ΔE 17 ± 1 kcal/mol

N[C@@H]1O[C@H](CO)C[SiH2]1
  [NH3+][C@@H]1O[C@H](CO)C[SiH-]1   barrier 62 ± 1 kcal/mol, ΔE 41 ± 1 kcal/mol
  C[C@H]1CO[SiH2][C@H](N)O1   barrier 62 ± 1 kcal/mol, ΔE -23 ± 1 kcal/mol
  N/C=[SiH]/CC(O)CO   barrier 69 ± 1 kcal/mol, ΔE 30 ± 1 kcal/mol
  NC(O)[SiH2]C/C=C\O   barrier 70 ± 1 kcal/mol, ΔE 6 ± 1 kcal/mol
  NC(O)[SiH2]/C=C/CO   barrier 72 ± 1 kcal/mol, ΔE 14 ± 1 kcal/mol
  N=COC(CO)C[SiH3]   barrier 77 ± 1 kcal/mol, ΔE 9 ± 1 kcal/mol
  C=C1C[SiH2]C(N)O1.O   barrier 79 ± 1 kcal/mol, ΔE 11 ± 1 kcal/mol
  C=O.NC1OCC[SiH2]1   barrier 113 ± 1 kcal/mol, ΔE 24 ± 1 kcal/mol

NCP1N=CCC1NN
  NN[C@@H]1C[C@@H]2NCP1N2   barrier 46 ± 1 kcal/mol, ΔE -7 ± 1 kcal/mol
  NN[C@@H]1C[C@H]2NCP1N2   barrier 46 ± 1 kcal/mol, ΔE -7 ± 1 kcal/mol
  C=N.NNC1CCN=P1   barrier 51 ± 1 kcal/mol, ΔE 32 ± 1 kcal/mol
  CN.NNC1C=CN=P1   barrier 61 ± 1 kcal/mol, ΔE 30 ± 1 kcal/mol
  NC/P=N/CC/C=N/N   barrier 61 ± 2 kcal/mol, ΔE 15 ± 1 kcal/mol
  C=C/N=P(=C\NN)/CN   barrier 67 ± 2 kcal/mol, ΔE 42 ± 1 kcal/mol
  N.N=C1CC=NP1CN   barrier 67 ± 1 kcal/mol, ΔE -13 ± 1 kcal/mol
  CC(NN)P1CNC=N1   barrier 74 ± 1 kcal/mol, ΔE -6 ± 1 kcal/mol